Loss of carbon monoxide, calculated barrier and reaction energy (gas phase, no zero-point energy; products apart; closed-shell steps only)

barrier, reaction energy in kcal/mol
C=C(C=N)C(N)C=O>>C/C(C=N)=C/N.[C-]#[O+]  43.2 ± 0.6  -8.6 ± 0.6
CC1CCOC(=O)C1=O>>CC1CCOC1=O.[C-]#[O+]  49.8 ± 0.4  -5.9 ± 0.4
O=CC1(CF)CN=C1N=O>>O=NC1=C(CF)CN1.[C-]#[O+]  50.6 ± 2.1  4.0 ± 2.1
O=CCSC(=O)C=O>>O=CCS[C]O.[C-]#[O+]  59.4 ± 0.6  43.1 ± 0.6
O=C=C1NCNC=C1F>>FC1=CNCN=C1.[C-]#[O+]  76.8 ± 0.6  -8.7 ± 0.6